Computed reactions, easiest found (gas phase, no zero-point energy; reactants and products apart; closed-shell steps only)

C/C(C#N)=C\C1CO1
- C=C(C#N)/C=C\CO: Ea = 199 ± 9 kJ/mol, ΔE = -37 ± 2 kJ/mol
- CC(C#N)/C=C\C=O: Ea = 227 ± 9 kJ/mol, ΔE = -83 ± 2 kJ/mol
- CC(=C=CCO)C#N: Ea = 301 ± 2 kJ/mol, ΔE = 7 ± 2 kJ/mol
- C=C(C#N)/C=C/OC: Ea = 302 ± 3 kJ/mol, ΔE = -29 ± 2 kJ/mol

C#Cc1cc(O)on1
- C#C/C(C=C=O)=N/O: Ea = 261 ± 2 kJ/mol, ΔE = 81 ± 2 kJ/mol
- C#CC1=NOC(=O)C1: Ea = 291 ± 2 kJ/mol, ΔE = -18 ± 2 kJ/mol

COC1=C=C(C)CC(O)C1
- CC1=C(C)C(=O)CC(O)C1: Ea = 181 ± 2 kJ/mol, ΔE = -262 ± 2 kJ/mol
- C=C(C)C#COC.C=CO: Ea = 224 ± 2 kJ/mol, ΔE = 129 ± 2 kJ/mol
- COC1=C=C(C)C=CC1.O: Ea = 285 ± 2 kJ/mol, ΔE = 49 ± 2 kJ/mol
- CO[C@]12C=C(C)C[C@H](C1)O2: Ea = 286 ± 2 kJ/mol, ΔE = -110 ± 2 kJ/mol
- C=C(/C=C(/C)CC=O)OC: Ea = 293 ± 2 kJ/mol, ΔE = -108 ± 2 kJ/mol
- COC(C)=C=C(C)CC=O: Ea = 346 ± 2 kJ/mol, ΔE = -51 ± 2 kJ/mol

CC1(C)COC(Br)=C1F
- CC1(C)CC1(F)C(=O)Br: Ea = 202 ± 9 kJ/mol, ΔE = -38 ± 3 kJ/mol
- CC1(C)C=[O+][C-](Br)C1F: Ea = 275 ± 3 kJ/mol, ΔE = 165 ± 9 kJ/mol
- C[C@]12CO[C@H](Br)[C@@]1(F)C2: Ea = 369 ± 9 kJ/mol, ΔE = -7 ± 3 kJ/mol

C#Cc1cc(Cl)on1
- C#CN=C=CC(=O)Cl: Ea = 228 ± 9 kJ/mol, ΔE = -11 ± 2 kJ/mol
- C#CC1=C=C(Cl)ON1: Ea = 462 ± 2 kJ/mol, ΔE = 250 ± 2 kJ/mol

C=CSC(C)(CS)OC
- CC=S.CO/C(C)=C/S: Ea = 187 ± 3 kJ/mol, ΔE = 74 ± 3 kJ/mol
- C=C(CS)OC.CC=S: Ea = 187 ± 3 kJ/mol, ΔE = 75 ± 3 kJ/mol
- CO[C@]1(C)CS[C@H](C)S1: Ea = 216 ± 3 kJ/mol, ΔE = -85 ± 3 kJ/mol
- C=CS.CO/C(C)=C/S: Ea = 230 ± 3 kJ/mol, ΔE = 85 ± 3 kJ/mol
- COC1(C)CSCCS1: Ea = 256 ± 3 kJ/mol, ΔE = -78 ± 3 kJ/mol
- C=CSC(C)OC.C=S: Ea = 348 ± 3 kJ/mol, ΔE = 113 ± 3 kJ/mol

CC#Cc1cc(-c2cccs2)on1
- C=C=C=C1C=C(c2cccs2)ON1: Ea = 297 ± 4 kJ/mol, ΔE = 150 ± 4 kJ/mol
- C=C=CC(=S)c1cc(C#CC)no1: Ea = 459 ± 4 kJ/mol, ΔE = 199 ± 4 kJ/mol

O[C@H](F)[C@@](O)(S)C1CC1
- O.OC(F)C(=S)C1CC1: Ea = 191 ± 3 kJ/mol, ΔE = 43 ± 3 kJ/mol
- O=C(C(O)F)C1CC1.S: Ea = 200 ± 3 kJ/mol, ΔE = 36 ± 3 kJ/mol
- CC[C@H]1S[C@]1(O)[C@H](O)F: Ea = 213 ± 3 kJ/mol, ΔE = -41 ± 3 kJ/mol

CCC1=CN(C)[C@H](OC)[C@H]1O
- CC/C(C=O)=C/N(C)COC: Ea = 232 ± 3 kJ/mol, ΔE = 30 ± 3 kJ/mol
- CCC1=[C-][NH+](C)C(OC)C1O: Ea = 351 ± 3 kJ/mol, ΔE = 218 ± 3 kJ/mol
- CCC(/C=N/C)=C(\O)COC: Ea = 364 ± 3 kJ/mol, ΔE = 25 ± 3 kJ/mol

CO[C@H]1[C@@]2(C)O[C@@]12C
- CO/C=C(\C)C(C)=O: Ea = 74 ± 2 kJ/mol, ΔE = -253 ± 1 kJ/mol

N#CN1CSC1.SC1CCNO1
- N=C(SC1CCNO1)N1CSC1: Ea = 146 ± 4 kJ/mol, ΔE = -84 ± 4 kJ/mol

C=Cc1ccno1
- C=CC(=O)C=C=N: Ea = 256 ± 2 kJ/mol, ΔE = -9 ± 2 kJ/mol
- C1=NOC2=CCC12: Ea = 276 ± 2 kJ/mol, ΔE = 208 ± 2 kJ/mol
- C=CC1=C=CNO1: Ea = 449 ± 2 kJ/mol, ΔE = 257 ± 2 kJ/mol
- C=C=C1C=CNO1: Ea = 474 ± 2 kJ/mol, ΔE = 202 ± 2 kJ/mol